Isomers, calculated energies in kcal/mol (gas phase, no zero-point energy; best shapes found; ±0.7 kcal/mol)

CC1=P(C)=CC=C([S-])C1=[OH+] < CP1[C@@H]2C=C(S)C(=O)[C@@]21C < CPC1(C)C=CC(=S)C1=O < CP1[C@@H]2CC(=S)C(=O)[C@@]21C < C=PC1CC(=S)C(O)=C1C < C/P=C1/CC(=S)C(=O)C1C < C=P[C@@H]1CC(=S)C(=O)[C@H]1C
0.0, 5.9, 12.5, 14.0, 14.5, 20.8, 23.1

CC1=COC(=N)C1=O < C/C(C=O)=C(\O)C#N < CC(=C=O)C(O)C#N < C=C(C=O)C(O)=C=N < CC(=C=O)C(O)=C=N
0.0, 5.2, 15.8, 37.1, 41.9